Lowest calculated barriers found (gas phase, electronic energies; products apart; closed-shell steps only)

OC1CCC=C1F
1. OC1=C(F)C=CC1.[H][H]; reaction energy 132 ± 2 kJ/mol; barrier 271 ± 2 kJ/mol
2. FC1=CCC=C1.O; reaction energy 37 ± 2 kJ/mol; barrier 286 ± 2 kJ/mol
3. F[C@@]12CCC[C@@H]1O2; reaction energy 17 ± 2 kJ/mol; barrier 300 ± 2 kJ/mol
4. O/C=C(/F)C1CC1; reaction energy 97 ± 2 kJ/mol; barrier 335 ± 9 kJ/mol
5. CC/C=C(/F)C=O; reaction energy 29 ± 2 kJ/mol; barrier 376 ± 2 kJ/mol
6. O=C1CCC=C1F.[H][H]; reaction energy 77 ± 2 kJ/mol; barrier 376 ± 2 kJ/mol
7. O=CCC/C=C/F; reaction energy 34 ± 2 kJ/mol; barrier 381 ± 2 kJ/mol